Isomers by computed energy, kJ/mol (gas phase, no zero-point energy; best shapes found; ±2 kJ/mol)

C=N/C(C)=C(\O)C=O < CC1=NCC1(O)C=O < C=[NH+]/C(C)=C(\[O-])C=O < C=NC(=C)/C(O)=C\O < C=N[C@]1(C)C(=O)[C@@H]1O
0, 26, 38, 55, 152

---

C=C(N)/N=C\COC < COCCNC1=NC1 < COCC/N=C1/CN1
0, 70, 91